Lowest calculated barriers found (gas phase, no zero-point energy; reactants and products apart; closed-shell steps only)

Start: O=C=C1C=NCCO1
1. O=CC1=CN=CCO1; activation energy 239 ± 2 kJ/mol, energy change -40 ± 2 kJ/mol
2. C=NC=C=C=O.C=O; activation energy 262 ± 2 kJ/mol, energy change +163 ± 2 kJ/mol
3. C1=COCC=N1.[C-]#[O+]; activation energy 263 ± 2 kJ/mol, energy change -30 ± 2 kJ/mol
Start: C=C(O)C[SiH3].OC1(P)C=CC1
1. O=C(C[SiH3])C[C@H]1CC[C@@]1(O)P; activation energy 116 ± 3 kJ/mol, energy change -165 ± 3 kJ/mol
2. C[C@](O)(C[SiH3])[C@H]1C=C[C@]1(O)P; activation energy 170 ± 3 kJ/mol, energy change -107 ± 3 kJ/mol
3. O[C@H](C[SiH3])CO[C@]1(P)C=CC1; activation energy 272 ± 3 kJ/mol, energy change -48 ± 3 kJ/mol
Start: Cc1cn[nH]c1S.N/N=C(\O)CF
1. C[C@]1(N(N)C(=O)CF)C=NN[C@@H]1S; activation energy 181 ± 4 kJ/mol, energy change +17 ± 4 kJ/mol
Start: NON1C[C@H](Cl)[C@H]1Cl
1. C=CCl.NO/N=C\Cl; activation energy 245 ± 9 kJ/mol, energy change +51 ± 2 kJ/mol
2. Cl.NON1CC=C1Cl; activation energy 324 ± 2 kJ/mol, energy change +100 ± 2 kJ/mol
Start: C=C(CC)C(C)(C=S)CN
1. C=C(CC)/C(C)=C/S.C=N; activation energy 126 ± 3 kJ/mol, energy change +73 ± 3 kJ/mol
2. C=C(CC)/C(C)=C\S.C=N; activation energy 155 ± 3 kJ/mol, energy change +87 ± 3 kJ/mol
3. C=C(CC)[C@H]1S[C@]1(C)CN; activation energy 218 ± 9 kJ/mol, energy change -34 ± 3 kJ/mol
4. C=C(CC)C1(C)CNSC1; activation energy 277 ± 3 kJ/mol, energy change -27 ± 3 kJ/mol
5. C=C(CC)C(=C)CN.C=S; activation energy 300 ± 3 kJ/mol, energy change +109 ± 3 kJ/mol
6. CC[C@]1(C)C[C@]1(C=S)CN; activation energy 350 ± 9 kJ/mol, energy change +17 ± 3 kJ/mol
Start: NC1C/C1=C\O
1. C=C1[C@H](N)[C@H]1O; activation energy 127 ± 9 kJ/mol, energy change +26 ± 2 kJ/mol
Start: C/C=C/C#CO.N#COC1CN1
1. C/C=C/C(=C=O)C(=N)OC1CN1; activation energy 31 ± 4 kJ/mol, energy change -249 ± 4 kJ/mol
Start: O/C=C1/C=CSC1
1. O/C=C1/C[C]SC1; activation energy 269 ± 2 kJ/mol, energy change +192 ± 2 kJ/mol
2. O=CC1=CCSC1; activation energy 340 ± 2 kJ/mol, energy change -27 ± 2 kJ/mol
3. O[C@H]1C2=C[C@H]1SC2; activation energy 374 ± 2 kJ/mol, energy change +325 ± 2 kJ/mol
Start: BNC1C(=O)CCP1C
1. CP1CC[C@H]2OBN[C@@H]21; activation energy 177 ± 3 kJ/mol, energy change -98 ± 3 kJ/mol
2. BN/C=C(/O)CCP=C; activation energy 226 ± 3 kJ/mol, energy change +149 ± 3 kJ/mol
3. BNC1C(O)=CCP1C; activation energy 323 ± 3 kJ/mol, energy change +41 ± 3 kJ/mol
4. BN/C(=P\C)C(=O)CC; activation energy 395 ± 3 kJ/mol, energy change +65 ± 3 kJ/mol
5. BNP1CCC(=O)C1C; activation energy 398 ± 3 kJ/mol, energy change -40 ± 3 kJ/mol
6. B/N=C\P(C)CCC=O; activation energy 428 ± 9 kJ/mol, energy change +122 ± 3 kJ/mol
Start: CCC(O)CP.N/C=C\CF
1. CC[C@H](O)CP[C@@H](N)CCF; activation energy 186 ± 9 kJ/mol, energy change -85 ± 3 kJ/mol
2. CC[C@H](CP)O[C@H](CN)CF; activation energy 256 ± 3 kJ/mol, energy change -48 ± 3 kJ/mol
Start: C=C(C)C(CO)(OC)N(C)O
1. C=O.COC(=C(C)C)N(C)O; activation energy 223 ± 3 kJ/mol, energy change +84 ± 3 kJ/mol
2. C=NC(CO)(OC)C(=C)C.O; activation energy 247 ± 3 kJ/mol, energy change -93 ± 3 kJ/mol
3. CO[C@]1(N(C)O)COC[C@H]1C; activation energy 336 ± 3 kJ/mol, energy change -27 ± 3 kJ/mol
4. C=C(C)C(CO)OC.CN=O; activation energy 442 ± 3 kJ/mol, energy change +111 ± 3 kJ/mol
Start: CCN(C)C[C@H]1[C@H](C)[C@@H]1N
1. CC/C(N)=C\CN(C)CC; activation energy 288 ± 3 kJ/mol, energy change -47 ± 3 kJ/mol